Calculated reactions, lowest barriers found (gas phase, no zero-point energy; relative to separate molecules; closed-shell steps only)

C1CC1C1CO1.C=CC(=C)C

| product | barrier (kJ/mol) | reaction energy (kJ/mol) | kind |
|---|---|---|---|
| C/C=C(/C)C[C@@H]1C[C@H]1[C@H]1CO1 | 256 ± 2 | -92 ± 2 | addition |

C1CC(C2CO2)C1.C=CC(=C)C

| product | barrier (kJ/mol) | reaction energy (kJ/mol) | kind |
|---|---|---|---|
| C/C=C(/C)C[C@@H]1O[C@@H]1C1CCC1 | 245 ± 2 | -96 ± 2 | addition |
| C/C=C(/C)C[C@H]1C[C@H]([C@@H]2CO2)C1 | 253 ± 9 | -94 ± 2 | addition |

C=CC(=C)C.C=CCC1CO1

| product | barrier (kJ/mol) | reaction energy (kJ/mol) | kind |
|---|---|---|---|
| CC1=CCC[C@@H](C[C@@H]2CO2)C1 | 101 ± 2 | -186 ± 2 | [4+2] cycloaddition |
| CC1=CC[C@@H](C[C@@H]2CO2)CC1 | 106 ± 2 | -186 ± 2 | [4+2] cycloaddition |
| CC1=CCC[C@@H](C[C@H]2CO2)C1 | 107 ± 2 | -186 ± 2 | [4+2] cycloaddition |
| C=CC(C)(C)C/C=C/C1CO1 | 159 ± 2 | -89 ± 2 | addition |
| C=C[C@@H](CC=C(C)C)[C@@H]1CO1 | 187 ± 9 | -90 ± 2 | addition |

C#CCC1CO1.CS

| product | barrier (kJ/mol) | reaction energy (kJ/mol) | kind |
|---|---|---|---|
| C=C(CC1CO1)SC | 216 ± 2 | -152 ± 2 | addition |